Calculated reactions, lowest barriers found (gas phase, electronic energies; products apart; closed-shell steps only)

CN[C@@H](C)C[C@H](C)C(C)=S

| product | barrier (kJ/mol) | reaction energy (kJ/mol) |
|---|---|---|
| C[C@H]1C[C@H](C)N(C)S[C@@H]1C | 245 ± 3 | -29 ± 3 |
| C.C/N=C/CC(C)C(C)=S | 355 ± 9 | 58 ± 3 |
| C/C=N\C.CC(=S)C(C)C | 430 ± 3 | 81 ± 3 |

CCC1=C(C)N(C)O1

| product | barrier (kJ/mol) | reaction energy (kJ/mol) |
|---|---|---|
| CCC(=O)/C(C)=N/C | 81 ± 9 | -238 ± 2 |
| CCC(=O)/C(C)=N\C | 99 ± 9 | -218 ± 2 |

C=C(C([SiH3])=S)[SiH](O)O

| product | barrier (kJ/mol) | reaction energy (kJ/mol) |
|---|---|---|
| O[SiH](O)C1=C([SiH3])SC1 | 100 ± 2 | -17 ± 2 |
| C/C(=C1\[SiH2]S1)[SiH](O)O | 163 ± 2 | -74 ± 2 |
| C=C1C(=S)[SiH2]O[SiH]1O.[H][H] | 168 ± 2 | -60 ± 2 |

OC12CCN(CC1)CO2

| product | barrier (kJ/mol) | reaction energy (kJ/mol) |
|---|---|---|
| O=C1CCN(CO)CC1 | 208 ± 3 | -7 ± 3 |
| OCN1CC=C(O)CC1 | 284 ± 3 | 39 ± 3 |
| CCN1CCC(=O)OC1 | 331 ± 3 | -20 ± 3 |
| OC12C[CH-][NH+](CC1)CO2 | 352 ± 3 | 264 ± 3 |
| C1=C2CCN(C1)CO2.O | 377 ± 3 | 312 ± 3 |
| OCC12CCN(CO1)C2 | 441 ± 3 | 45 ± 3 |